Easiest calculated reactions found for O=C1C=C(C2CC2)C(=O)O1, by partner (electronic energies, gas phase; relative to separate molecules; ±0.8 kcal/mol)

| partner | products | barrier (kcal/mol) | reaction energy (kcal/mol) |
|---|---|---|---|
| hydrogen sulfide | O=C1OC(O)(S)C=C1C1CC1 | 37.2 | +0.5 |
| methylborane | CB[C@@H]1C(=O)OC(=O)[C@H]1C1CC1 | 0.1 | -30.0 |
| boron trifluoride | O=C1C=C(C2CC2)C(F)(OB(F)F)O1 | 22.9 | +6.0 |
| hydrogen chloride | O=C1OC(O)(Cl)C=C1C1CC1 | 25.2 | +2.3 |
| nitrone | CN1COC(=O)/C=C(/C2CC2)C(=O)O1 | 27.2 | -5.0 |
| cyclopentadiene | O=C1OC(=O)[C@]2(C3CC3)[C@@H]3C=C[C@@H](C3)[C@H]12 | 11.6 | -25.9 |
| phosphaethene | CPC1C(=O)OC(=O)C1=C1CC1 | 20.8 | -18.9 |
| 2-methoxybutadiene | COC1=CC[C@@H]2C(=O)OC(=O)[C@]2(C2CC2)C1 | 18.0 | -40.0 |